Lowest calculated barriers found (gas phase, no zero-point energy)

From COC1=CC2CP12
- COC1=PCC=C1: barrier 107 ± 9 kJ/mol, ΔE -132 ± 2 kJ/mol
- COC1=P[C@H]2C[C@@H]12: barrier 116 ± 2 kJ/mol, ΔE 13 ± 2 kJ/mol
- C=C1CC(OC)=P1: barrier 260 ± 9 kJ/mol, ΔE -44 ± 2 kJ/mol